Loss of carbon monoxide, calculated (gas phase, no zero-point energy; products apart, ions in contact; closed-shell steps only; ±3 kJ/mol)

(reaction energy; kJ/mol)
- C=C1OC(=O)[SiH2]C2C=C12 → C=C1O[SiH2]C2C=C12.[C-]#[O+]: -44
- CC(Cl)(Cl)OC(=S)C=O → CC(Cl)(Cl)O[C]S.[C-]#[O+]: 159
- C/N=C(/C)C1=COO1 → C/N=C(/C)C=O.[C-]#[O+]: -326
- CN1C=CNC(=C=O)C1 → CN1C=CN=CC1.[C-]#[O+]: -51
- O=C(Br)COB1C=C1 → BrCOB1C=C1.[C-]#[O+]: 38
- COC/[NH+]=C/OC(C)=O → CO/C=[NH+]/COC.[C-]#[O+]: 63
- C[C@](S)(C=O)[C@@H]1CO1 → C[C@H](S)[C@@H]1CO1.[C-]#[O+]: 0
- O=C(F)C1C=C(Cl)C1 → FC1C=C(Cl)C1.[C-]#[O+]: 76
- CC(C[Si](C)(C)C)OC(=O)CF → CC(C[Si](C)(C)C)OCF.[C-]#[O+]: 64
- COC(=O)CC(=O)OC(C)C → COC(=O)COC(C)C.[C-]#[O+]: 119
- CC(C)CC(C)OC(=O)CCl → CC(C)CC(C)OCCl.[C-]#[O+]: 89
- CC(C)OC(=O)CB(O)O → CC(C)OCB(O)O.[C-]#[O+]: 145